Calculated reaction energies (electronic energies, gas phase; reactants and products apart; closed-shell steps only; machine-learned potential)

{"reactant": "CC(=O)[C@H](C)C[C@@H](C)CO", "reactions_ev": [{"product": "C=C(C)CC(C)C(C)=O.O", "reaction_energy": 0.46, "error": 0.02, "type": "loss of water"}, {"product": "CCCC(C)COC(C)=O", "reaction_energy": -0.47, "error": 0.02}, {"product": "C/C(O)=C(\\C)CC(C)CO", "reaction_energy": 0.5, "error": 0.02, "type": "[1,3] hydrogen shift"}, {"product": "C.CC(=C=O)CC(C)CO", "reaction_energy": 1.18, "error": 0.02, "type": "loss of methane"}, {"product": "CC(=O)[C@H](C)CC[C@@H](C)O", "reaction_energy": -0.07, "error": 0.02}]}
{"reactant": "C/C(Cl)=C/NO.C/C(F)=C(\\C)S", "reactions_ev": [{"product": "CC(=S)[C@](C)(F)[C@@H](NO)[C@@H](C)Cl", "reaction_energy": -0.91, "error": 0.04, "type": "addition"}, {"product": "C[C@H](F)[C@@](C)(S)[C@](C)(Cl)/C=N/O", "reaction_energy": -1.21, "error": 0.04, "type": "addition"}]}
{"reactant": "CC/C=C(\\N)O.CC=C=CCCl", "reactions_ev": [{"product": "CC/C(=C\\CCl)C(CC)C(=N)O", "reaction_energy": -2.0, "error": 0.04, "type": "addition"}, {"product": "CC=C=CCCl.CCCC(N)=O", "reaction_energy": -1.06, "error": 0.04, "type": "hydrogen shift, carried by another molecule"}]}
{"reactant": "C=C(C=O)C(C)(CS)CCC", "reactions_ev": [{"product": "CCCC1(C)CSC/C1=C\\O", "reaction_energy": -0.36, "error": 0.03}, {"product": "C=S.CCC/C(C)=C(/C)C=O", "reaction_energy": 1.05, "error": 0.03}, {"product": "CCC[C@]1(C)CSC[C@@H]1C=O", "reaction_energy": -0.68, "error": 0.03}, {"product": "CCC[C@]1(C)CSC[C@H]1C=O", "reaction_energy": -0.65, "error": 0.03}, {"product": "C=C(C=O)C(C)CCC.C=S", "reaction_energy": 1.14, "error": 0.03}, {"product": "C[C@H]1C[C@H](C=O)[C@@](C)(CS)C1", "reaction_energy": -0.65, "error": 0.03}]}
{"reactant": "CC(F)(F)CCl", "reactions_ev": [{"product": "CC(F)(Cl)CF", "reaction_energy": 0.34, "error": 0.02}, {"product": "C=C(F)CCl.F", "reaction_energy": 1.06, "error": 0.02, "type": "loss of hydrogen fluoride"}, {"product": "C/C(F)=C\\Cl.F", "reaction_energy": 1.02, "error": 0.02, "type": "loss of hydrogen fluoride"}, {"product": "C/C(F)=C/Cl.F", "reaction_energy": 1.01, "error": 0.02, "type": "loss of hydrogen fluoride"}, {"product": "CCC(F)(F)Cl", "reaction_energy": 0.05, "error": 0.02}, {"product": "C[C@H](F)[C@@H](F)Cl", "reaction_energy": 0.42, "error": 0.02}]}
{"reactant": "CCC1=C(C)ONC1", "reactions_ev": [{"product": "CCC1(C(C)=O)CN1", "reaction_energy": -1.17, "error": 0.02, "type": "[1,3] shift of a group"}, {"product": "C.C=C1CNOC1=C", "reaction_energy": 0.98, "error": 0.02, "type": "loss of methane"}, {"product": "C=C=C(CC)CNO", "reaction_energy": 1.18, "error": 0.03}, {"product": "C=NO/C(C)=C/CC", "reaction_energy": 0.43, "error": 0.02}]}